Easiest reactions found, calculated (gas phase, electronic energies; reactants and products apart; closed-shell steps only; ±0.5 kcal/mol)

reaction, barrier, reaction energy (kcal/mol)
CS.OCC[SiH2]Cl >> OCC[SiH](Cl)CS.[H][H]  71.2  +2.5